Calculated barriers (electronic energies, gas phase; closed-shell steps only; machine-learned potential)

Reactant: CN(C)C(N)S
Product: CN(C)C=N.S
Barrier: 21 ± 1 kcal/mol

Reactant: CN(C)C(N)S
Product: CNC.NC=S
Barrier: 28 ± 1 kcal/mol

Reactant: CN(C)C(N)S
Product: CN(C)C([NH3+])[S-]
Barrier: 30 ± 1 kcal/mol

Reactant: CN(C)C(N)S
Product: CN(C)C(N)=S.[H][H]
Barrier: 72 ± 1 kcal/mol

Reactant: C=C/C(CF)=C(\N)C(O)=S
Product: C/C=C(/CF)C(=N)C(O)=S
Barrier: 32 ± 1 kcal/mol

Reactant: C=C/C(CF)=C(\N)C(O)=S
Product: C=C/C(CF)=C(\N)C(=O)S
Barrier: 32 ± 1 kcal/mol

Reactant: C=C/C(CF)=C(\N)C(O)=S
Product: C=CC(=C\F)/C(N)=C(/O)S
Barrier: 40 ± 1 kcal/mol

Reactant: N=C[C@@H](O)[C@@H](O)Cl
Product: Cl.N=CC(O)C=O
Barrier: 43 ± 1 kcal/mol

Reactant: N=C[C@@H](O)[C@@H](O)Cl
Product: N/C=C/O.O=CCl
Barrier: 44 ± 1 kcal/mol

Reactant: N=C[C@@H](O)[C@@H](O)Cl
Product: Cl.N=C/C(O)=C\O
Barrier: 53 ± 1 kcal/mol

Reactant: CC(CF)(N=O)NN
Product: C/C(CF)=N\O.N=N
Barrier: 40 ± 1 kcal/mol

Reactant: CC(CF)(N=O)NN
Product: C=C(CF)NN.N=O
Barrier: 48 ± 1 kcal/mol

Reactant: CCC1(CN)NN1
Product: CC/C(CN)=[NH+]/[NH-]
Barrier: 50 ± 1 kcal/mol

Reactant: CCC1(CN)NN1
Product: C/C=C(/CN)NN
Barrier: 74 ± 1 kcal/mol

Reactant: CCC1(CN)NN1
Product: CCC(N)(N)C=N
Barrier: 77 ± 2 kcal/mol

Reactant: CCC1(CN)NN1
Product: CC/C(=C/N)NN
Barrier: 86 ± 1 kcal/mol

Reactant: CCC1(CN)NN1
Product: CCC1=NN1.CN
Barrier: 112 ± 1 kcal/mol

Reactant: O=C1CCOCC1Br
Product: Br.O=C1C=COCC1
Barrier: 60 ± 1 kcal/mol

Reactant: O=C1CCOCC1Br
Product: C=CC(=O)C(Br)CO
Barrier: 68 ± 1 kcal/mol

Reactant: O=C1CCOCC1Br
Product: C=C(Br)C(=O)CCO
Barrier: 68 ± 1 kcal/mol

Reactant: O=C1CCOCC1Br
Product: OC1=C(Br)COCC1
Barrier: 72 ± 1 kcal/mol

Reactant: O=C1CCOCC1Br
Product: OC1=CCOCC1Br
Barrier: 72 ± 1 kcal/mol

Reactant: O=C1CCOCC1Br
Product: OC1(Br)C=COCC1
Barrier: 83 ± 2 kcal/mol